Easiest reactions found, calculated (electronic energies, gas phase; products apart; closed-shell steps only; machine-learned potential)

CC(C)(CO)CC(=N)N
1. CC1(C)COC(N)(N)C1; activation energy 41.1 ± 0.6 kcal/mol; reaction energy -0.3 ± 0.6 kcal/mol
2. CC(C)(C=C(N)N)CO; activation energy 64.2 ± 0.6 kcal/mol; reaction energy 13.5 ± 0.6 kcal/mol  ([1,3] hydrogen shift)
3. C=C(C)CO.C=C(N)N; activation energy 65.3 ± 0.6 kcal/mol; reaction energy 36.2 ± 0.6 kcal/mol
4. CC(C)(CO)CC#N.N; activation energy 69.4 ± 0.6 kcal/mol; reaction energy 10.1 ± 0.6 kcal/mol  (loss of ammonia)
5. CC(C)(C=C=N)CO.N; activation energy 85.0 ± 0.6 kcal/mol; reaction energy 38.8 ± 0.6 kcal/mol  (loss of ammonia)
6. C=O.CC(C)CC(=N)N; activation energy 95.1 ± 0.6 kcal/mol; reaction energy 23.3 ± 0.6 kcal/mol  (loss of formaldehyde)
7. CCC(C)(O)CC(=N)N; activation energy 101.1 ± 0.6 kcal/mol; reaction energy -2.5 ± 0.6 kcal/mol
8. CC(C)(C)CO.N=C=N; activation energy 102.6 ± 0.6 kcal/mol; reaction energy 25.4 ± 0.6 kcal/mol

---

C/C=C\C(=N\CC)C(C)N
1. C=C/C=C(\NCC)C(C)N; activation energy 32.5 ± 0.7 kcal/mol; reaction energy -1.4 ± 0.7 kcal/mol  ([1,5] hydrogen shift)

---

BrC1=C2CC12
1. C=C1C=C1Br; activation energy 37.4 ± 0.3 kcal/mol; reaction energy -20.6 ± 0.3 kcal/mol  (ring opening)
2. BrC1=CC=C1; activation energy 49.0 ± 0.3 kcal/mol; reaction energy -13.8 ± 0.4 kcal/mol
3. Br[C]C1=CC1; activation energy 51.8 ± 0.3 kcal/mol; reaction energy 25.8 ± 0.4 kcal/mol

---

CC1(C=O)OCCO1
1. C/C(=C/O)OCC=O; activation energy 62.5 ± 0.5 kcal/mol; reaction energy 10.8 ± 0.3 kcal/mol
2. C=C(C=O)OCCO; activation energy 65.2 ± 0.3 kcal/mol; reaction energy 10.6 ± 0.3 kcal/mol
3. CC(C=O)OCC=O; activation energy 76.1 ± 2.0 kcal/mol; reaction energy 8.1 ± 0.3 kcal/mol
4. CC1(OCCO)[C]O1; activation energy 76.9 ± 0.3 kcal/mol; reaction energy 65.7 ± 0.4 kcal/mol
5. CC(=O)C=O.CC=O; activation energy 79.3 ± 0.4 kcal/mol; reaction energy 6.8 ± 0.3 kcal/mol  (loss of acetaldehyde)
6. C1CO1.CC(=O)C=O; activation energy 84.3 ± 0.5 kcal/mol; reaction energy 33.2 ± 0.3 kcal/mol
7. C[C@@]12OC[C@@H](O1)[C@@H]2O; activation energy 94.3 ± 0.4 kcal/mol; reaction energy 12.2 ± 0.3 kcal/mol
8. C[C@@]12OC[C@@H](O1)[C@H]2O; activation energy 121.2 ± 0.3 kcal/mol; reaction energy 16.4 ± 0.3 kcal/mol